Computed reactions, easiest found (gas phase, no zero-point energy; products apart; closed-shell steps only)

Reactant: O=C(O)C12[CH-][S+]1O2
Product: O=C(O)C(=O)C=S
Barrier: 26 ± 2 kcal/mol
Reaction energy: -19 ± 1 kcal/mol

Reactant: C/C=C(\C)OC(=O)C(C)C
Product: C=C=CC.CC(C)C(=O)O
Barrier: 59 ± 1 kcal/mol
Reaction energy: +28 ± 1 kcal/mol

Reactant: C/C=C(\C)OC(=O)C(C)C
Product: CC[C@@]1(C)C[C@H](C)C(=O)O1
Barrier: 98 ± 1 kcal/mol
Reaction energy: -20 ± 1 kcal/mol

Reactant: C/C(=N/C=N)C(C)S
Product: C/C=C(C)/N=C\NS
Barrier: 48 ± 1 kcal/mol
Reaction energy: +19 ± 1 kcal/mol

Reactant: C/C(=N/C=N)C(C)S
Product: C/C=C(C)\N=C/NS
Barrier: 52 ± 1 kcal/mol
Reaction energy: +16 ± 1 kcal/mol

Reactant: C/C(=N/C=N)C(C)S
Product: C=C(NC=N)C(C)S
Barrier: 69 ± 1 kcal/mol
Reaction energy: -1 ± 1 kcal/mol

Reactant: CCC(C)(N)CNOC[SiH3]
Product: C=O.CCC(C)(N)CN[SiH3]
Barrier: 39 ± 1 kcal/mol
Reaction energy: -36 ± 1 kcal/mol

Reactant: CCC(C)(N)CNOC[SiH3]
Product: CCC(C)(N)CNCO[SiH3]
Barrier: 55 ± 2 kcal/mol
Reaction energy: -65 ± 1 kcal/mol

Reactant: CCC(C)(N)CNOC[SiH3]
Product: CCC(C)(N)C=N.OC[SiH3]
Barrier: 60 ± 1 kcal/mol
Reaction energy: -20 ± 1 kcal/mol

Reactant: CCC(C)(N)CNOC[SiH3]
Product: CCC(C)(N)CN.O=C[SiH3]
Barrier: 61 ± 1 kcal/mol
Reaction energy: -19 ± 1 kcal/mol

Reactant: CCC(C)(N)CNOC[SiH3]
Product: CCC(C)(N)CNO[SiH2]C
Barrier: 70 ± 1 kcal/mol
Reaction energy: -44 ± 1 kcal/mol

Reactant: C=COCC1=NCBO1
Product: C=COCC1=[O+][BH2-]C=N1
Barrier: 31 ± 1 kcal/mol
Reaction energy: +28 ± 1 kcal/mol

Reactant: C=COCC1=NCBO1
Product: C=C1OBCN1CC=O
Barrier: 44 ± 1 kcal/mol
Reaction energy: -5 ± 1 kcal/mol

Reactant: C=COCC1=NCBO1
Product: C=C1NCBO1.C=C=O
Barrier: 62 ± 1 kcal/mol
Reaction energy: +13 ± 1 kcal/mol

Reactant: C=COCC1=NCBO1
Product: C=CO/C=C1/NCBO1
Barrier: 74 ± 1 kcal/mol
Reaction energy: +13 ± 1 kcal/mol

Reactant: C=N[C@@H](C)[C@H](OC)SNO
Product: C=NC(C)C(OC)[NH+](O)[S-]
Barrier: 65 ± 1 kcal/mol
Reaction energy: +10 ± 1 kcal/mol

Reactant: C=N[C@@H](C)[C@H](OC)SNO
Product: C=N[C@@H](C)[C@@H](O)OC.N=S
Barrier: 67 ± 2 kcal/mol
Reaction energy: -2 ± 2 kcal/mol